Computed reactions, easiest found (electronic energies, gas phase; reactants and products apart; closed-shell steps only)

# N#C[Si]1(C(=S)Br)CCC1=O

| product | barrier (kJ/mol) | reaction energy (kJ/mol) |
|---|---|---|
| N#C[Si]1(Br)CCC(=O)C1=S | 59 ± 3 | -189 ± 3 |
| C=C.N#C[Si](=C=O)C(=S)Br | 181 ± 3 | 148 ± 3 |
| N#C/[Si](CC=C=O)=C(/S)Br | 201 ± 3 | 114 ± 3 |
| C=C[SiH](C#N)C(=S)Br.[C-]#[O+] | 287 ± 3 | 15 ± 3 |

* * *

# CC1=C(S)N(O)N1C.COC(=O)ON

| product | barrier (kJ/mol) | reaction energy (kJ/mol) |
|---|---|---|
| COC(O)(ON)SC1=C(C)N(C)N1O | 118 ± 4 | 29 ± 4 |

* * *

# C=C1OCOC1(C)C

| product | barrier (kJ/mol) | reaction energy (kJ/mol) |
|---|---|---|
| C=O.CC1(C)CC1=O | 243 ± 1 | 169 ± 2 |
| CC1(C)OCCC1=O | 260 ± 1 | -63 ± 1 |
| C=C(C)C(=C)OCO | 278 ± 2 | 48 ± 2 |
| C#CC(C)(C)OCO | 368 ± 1 | 120 ± 2 |

* * *

# C#C[C@H]1[C@@H](C)[C@H]1F

| product | barrier (kJ/mol) | reaction energy (kJ/mol) |
|---|---|---|
| C=C=CC(F)C=C | 161 ± 2 | -36 ± 2 |
| C#C/C=C\C(C)F | 239 ± 9 | -55 ± 2 |

* * *

# CN1CC(Br)O1

| product | barrier (kJ/mol) | reaction energy (kJ/mol) |
|---|---|---|
| C=NC.O=CBr | 150 ± 9 | -126 ± 2 |
| Br.CN1C=CO1 | 189 ± 2 | 98 ± 2 |

* * *

# CC1(/C=C/F)CN1

| product | barrier (kJ/mol) | reaction energy (kJ/mol) |
|---|---|---|
| C=[NH+][C-](C)/C=C/F | 182 ± 2 | 61 ± 2 |
| C=C(/C=C/F)CN | 269 ± 2 | -44 ± 2 |
| CC(=C=CF)CN | 279 ± 2 | 18 ± 2 |
| C/N=C(C)/C=C/F | 283 ± 2 | -51 ± 2 |

* * *

# C=C(CC)C1=NNCN1C

| product | barrier (kJ/mol) | reaction energy (kJ/mol) |
|---|---|---|
| C=C(CC)C1=[N+](C)C[N-]N1 | 273 ± 3 | 103 ± 3 |
| C=C(CC)[C-]1N=NC[NH+]1C | 279 ± 3 | 144 ± 3 |
| C=C(CC)[C-]1NNC=[N+]1C | 303 ± 3 | 190 ± 3 |
| C=C.C=C=C1NNCN1C | 329 ± 3 | 236 ± 3 |
| C=C(CC)[C-]1NNC[N+]1=C | 376 ± 9 | 168 ± 3 |

* * *

# N[C@]1(Cl)N=CC[C@H]1Br

| product | barrier (kJ/mol) | reaction energy (kJ/mol) |
|---|---|---|
| NC1=N[C@@H](Cl)C[C@H]1Br | 99 ± 2 | -40 ± 2 |
| Cl.NC1=NC=CC1Br | 102 ± 2 | 39 ± 2 |
| Cl.N=C1N=CCC1Br | 108 ± 2 | 50 ± 2 |
| ClC1=NC=CC1Br.N | 212 ± 2 | 88 ± 2 |
| N[C@H]1N=CC[C@]1(Cl)Br | 270 ± 2 | 26 ± 2 |
| Br.NC1(Cl)C=CC=N1 | 271 ± 2 | 91 ± 2 |
| N[C@@H]1C[C@@H](Br)C(Cl)=N1 | 291 ± 2 | 10 ± 2 |